Computed reactions, easiest found (electronic energies, gas phase; products apart; machine-learned potential, ±0.7 kcal/mol)

{"reactant": "C/C=N/C1(OC)CCC1", "reactions_kcal_mol": [{"product": "C=O.CCN=C1CCC1", "barrier": 47.5, "reaction_energy": 15.8, "type": "loss of formaldehyde"}, {"product": "C/C=N/C1=CCC1.CO", "barrier": 66.2, "reaction_energy": 21.4, "type": "loss of methanol"}, {"product": "C/C=N\\C.O=C1CCC1", "barrier": 72.8, "reaction_energy": 8.1}]}

* * *

{"reactant": "N#Cc1ccc(C(F)C[SiH3])cc1", "reactions_kcal_mol": [{"product": "C=Cc1ccc(C#N)cc1.F[SiH3]", "barrier": 32.4, "reaction_energy": -19.9}, {"product": "N#CC1=CCC2=C[C@H]1[SiH2]C[C@H]2F", "barrier": 71.0, "reaction_energy": 46.2}]}